Computed reactant, transition state and product (electronic energies, gas phase; from a machine-learned potential, ±0.5 kcal/mol)

N#CC(Cl)CO → C=O.N=C=CCl (loss of formaldehyde)

Start (Å)
O 0.628 0.504 1.521
C 0.920 0.133 0.198
C -0.239 -0.661 -0.407
Cl 0.194 -1.207 -2.044
C -1.445 0.164 -0.456
N -2.360 0.870 -0.445
H -0.016 1.216 1.512
H 1.795 -0.511 0.227
H 1.139 0.992 -0.440
H -0.435 -1.544 0.195

Saddle point (Å), 55.3 kcal/mol above the start
O 1.481 0.008 -0.965
C 0.255 -0.095 -1.238
C -0.994 -0.200 0.604
Cl -2.283 0.935 0.352
C 0.128 0.190 1.264
N 1.281 0.448 1.426
H 1.659 0.374 0.308
H -0.324 0.790 -1.510
H -0.136 -1.061 -1.562
H -1.325 -1.223 0.711

Product (Å), 41.5 kcal/mol from the start
O 1.693 -0.322 -1.429
C 0.645 -0.102 -1.989
C -1.333 -0.161 1.440
Cl -2.544 0.799 0.653
C -0.068 0.183 1.358
N 1.090 0.572 1.351
H 1.635 0.236 0.552
H -0.187 0.406 -1.480
H 0.483 -0.405 -3.032
H -1.670 -1.036 1.964

Changing bonds at start, saddle and product (Å; atoms numbered as listed): O1-H7 0.96, 1.34, 2.06; C2-C3 1.53, 2.23, 3.96; N6-H7 3.07, 1.18, 1.02


CCC(=N)SC(C)(C)N → CC(C)([NH3+])[S-].CCC#N

Start (Å)
C -1.139 -2.865 -0.913
C -2.058 -1.656 -0.748
C -1.268 -0.375 -0.712
N -1.087 0.314 -1.759
S -0.650 -0.042 0.936
C 0.767 1.093 0.692
C 1.291 1.358 2.101
C 1.848 0.445 -0.159
N 0.300 2.304 0.018
H -1.719 -3.786 -0.950
H -0.437 -2.935 -0.083
H -0.570 -2.779 -1.838
H -2.747 -1.585 -1.586
H -2.640 -1.753 0.170
H -0.550 1.158 -1.555
H 0.528 1.836 2.714
H 1.605 0.436 2.589
H 2.152 2.027 2.035
H 1.467 0.164 -1.138
H 2.670 1.151 -0.298
H 2.238 -0.441 0.338
H 1.077 2.948 -0.088
H -0.405 2.764 0.580

Saddle point (Å), 26.8 kcal/mol above the start
C -1.175 -2.767 -1.103
C -2.101 -1.562 -0.975
C -1.337 -0.285 -0.960
N -1.014 0.616 -1.681
S -0.617 -0.210 1.169
C 0.776 0.897 0.836
C 1.352 1.437 2.132
C 1.860 0.250 -0.014
N 0.214 2.042 0.035
H -1.754 -3.688 -1.098
H -0.472 -2.790 -0.274
H -0.614 -2.718 -2.035
H -2.788 -1.512 -1.820
H -2.684 -1.626 -0.057
H -0.316 1.540 -0.875
H 0.582 1.936 2.719
H 1.743 0.610 2.724
H 2.167 2.138 1.931
H 1.454 -0.110 -0.956
H 2.669 0.958 -0.220
H 2.275 -0.594 0.531
H 0.936 2.695 -0.256
H -0.483 2.525 0.593

Product (Å), 14.9 kcal/mol from the start
C -1.152 -2.595 -1.445
C -2.144 -1.436 -1.479
C -1.487 -0.182 -1.834
N -0.953 0.803 -2.122
S -0.621 -0.288 1.539
C 0.777 0.748 1.141
C 1.443 1.364 2.362
C 1.808 0.108 0.222
N 0.189 1.937 0.351
H -1.680 -3.516 -1.210
H -0.412 -2.411 -0.669
H -0.654 -2.716 -2.405
H -2.946 -1.609 -2.196
H -2.576 -1.283 -0.491
H -0.190 1.592 -0.541
H 0.705 1.875 2.979
H 1.870 0.563 2.959
H 2.245 2.059 2.088
H 1.335 -0.273 -0.680
H 2.602 0.810 -0.053
H 2.258 -0.728 0.751
H 0.857 2.687 0.176
H -0.600 2.270 0.902

Changing bonds at start, saddle and product (Å; atoms numbered as listed): C3-S5 1.79, 2.25, 3.48; N4-H15 1.02, 1.41, 1.92; N9-H15 2.12, 1.17, 1.03